Lowest calculated barriers found (gas phase, electronic energies; relative to separate molecules; products apart, ions in contact; machine-learned potential, ±3 kJ/mol)

NC1(Cl)NCC(O)=C1Cl

| product | barrier (kJ/mol) | reaction energy (kJ/mol) |
|---|---|---|
| [Cl-].[NH2+]=C1NCC(O)=C1Cl | 4 | -66 |
| Cl.N=C1NCC(O)=C1Cl | 223 | 16 |
| Cl.NC1=NCC(O)=C1Cl | 230 | 6 |
| CNC(N)(Cl)C(Cl)=C=O | 379 | 88 |

CC(Cl)C(=O)Br.CCCOC=O

| product | barrier (kJ/mol) | reaction energy (kJ/mol) |
|---|---|---|
| CCCOC(O)O/C(Br)=C(\C)Cl | 166 | 75 |
| CC(Cl)C=O.CCCOC(=O)Br | 244 | 24 |